Calculated reactions, lowest barriers found (gas phase, electronic energies; relative to separate molecules; products apart, ions in contact; closed-shell steps only; machine-learned potential, ±2 kJ/mol)

Reactant: C[C@H]1C[C@H](O)[C@H](C)S1
Product: C[C@H]1C=C[C@H](C)S1.O
Barrier: 298 kJ/mol
Reaction energy: 55 kJ/mol

Reactant: C[C@H]1C[C@H](O)[C@H](C)S1
Product: C/C=C/[C@H](O)[C@H](C)S
Barrier: 340 kJ/mol
Reaction energy: 78 kJ/mol

Reactant: C[C@H]1C[C@H](O)[C@H](C)S1
Product: C[C@H]1C[C@H](O)CCS1
Barrier: 412 kJ/mol
Reaction energy: -1 kJ/mol

Reactant: C[C@H]1C[C@H](O)[C@H](C)S1
Product: C[C-]1C2CC(C)[S+]12.O
Barrier: 418 kJ/mol
Reaction energy: 333 kJ/mol

Reactant: C=C1CC/C(=C/C)N1C[SiH3]
Product: C=C1CC[C@H]2[C@@H](C)[SiH2]CN12
Barrier: 191 kJ/mol
Reaction energy: -78 kJ/mol

Reactant: CC[C@](C)(S)[C@H](C)S
Product: C/C=C(\C)C(C)S.S
Barrier: 262 kJ/mol
Reaction energy: 74 kJ/mol

Reactant: CC[C@](C)(S)[C@H](C)S
Product: CC/C(C)=C(\C)S.S
Barrier: 271 kJ/mol
Reaction energy: 72 kJ/mol

Reactant: CC[C@](C)(S)[C@H](C)S
Product: C=CC(C)(S)CC.S
Barrier: 288 kJ/mol
Reaction energy: 88 kJ/mol

Reactant: CC[C@](C)(S)[C@H](C)S
Product: CC.CC(=S)C(C)S
Barrier: 326 kJ/mol
Reaction energy: 69 kJ/mol

Reactant: C[SiH2][C@]1(ON)C[C@@H]1C
Product: CC1CC1=O.C[SiH2]N
Barrier: 204 kJ/mol
Reaction energy: -137 kJ/mol

Reactant: C[SiH2][C@]1(ON)C[C@@H]1C
Product: C[SiH2]C1=CC1C.NO
Barrier: 331 kJ/mol
Reaction energy: 144 kJ/mol

Reactant: C=C(O)NNC.S=C1CCSN1
Product: CN/[NH+]=C(/C)O.[S-]C1=NSCC1
Barrier: -6 kJ/mol
Reaction energy: -89 kJ/mol

Reactant: C/N=C(/O)F.SCC1=NC1
Product: CN(C(=O)F)C1(CS)CN1
Barrier: 19 kJ/mol
Reaction energy: -186 kJ/mol